Loss of ethane, calculated reaction energy and barrier (electronic energies, gas phase; products apart; closed-shell steps only)

(reaction energy, barrier; eV)
CCN/C(=N/O)SCC | CC.CCNC(=S)N=O | 1.00 ± 0.09 | 2.89 ± 0.09
CCC/C=N\C | C=CN=C.CC | 0.89 ± 0.02 | 3.48 ± 0.09
CC[C@H](C)B[C@](C)(N)CC | C=CBC(C)(N)CC.CC | 0.85 ± 0.03 | 3.58 ± 0.09
CCCC(O)(CC)CC | CC.CCCC(=O)CC | 0.35 ± 0.02 | 3.78 ± 0.02
CC[C@H](O)[C@H](C)CF | CC.CC(C=O)CF | 0.62 ± 0.02 | 3.93 ± 0.02
CCC(C)(NO)C(C)=S | CC.CC(=S)/C(C)=N\O | 0.38 ± 0.03 | 4.32 ± 0.03